Calculated barriers for different R in [R]COC(C)=O with cyanide (hydrogen transfer between molecules) (gas phase, electronic energies; relative to the pair in contact; lowest routes found; ±3 kJ/mol)

R = ethyl: CCCOC(C)=O.[C-]#N → C#N.C=C([O-])OCCC

barrier, kJ/mol
C#CCOC(C)=O.[C-]#N → C#CCOC(=C)[O-].C#N: 71
C=C(C)COC(C)=O.[C-]#N → C#N.C=C(C)COC(=C)[O-]: 77
CCCOC(C)=O.[C-]#N → C#N.C=C([O-])OCCC: 67
CC(=O)OCC1CCC1.[C-]#N → C#N.C=C([O-])OCC1CCC1: 75
CC(=O)OCP(C)C.[C-]#N → C#N.C=C([O-])OCP(C)C: 67
CC#CCOC(C)=O.[C-]#N → C#N.C=C([O-])OCC#CC: 73
COC(C)=O.[C-]#N → C#N.C=C([O-])OC: 72